Computed reactions, easiest found (gas phase, electronic energies; reactants and products apart; closed-shell steps only; from a machine-learned potential, ±0.8 kcal/mol)

{"reactant": "NC1=C(F)CCOC1", "reactions_kcal_mol": [{"product": "C=C(N)C(=C)F.C=O", "reaction_energy": 28.7, "barrier": 53.3, "type": "retro-[4+2] cycloaddition"}, {"product": "C=C/C(F)=C(/N)CO", "reaction_energy": 8.4, "barrier": 77.2}, {"product": "F.N=C1C=CCOC1", "reaction_energy": 9.2, "barrier": 86.3, "type": "loss of hydrogen fluoride"}, {"product": "CC1OCC(N)=C1F", "reaction_energy": 4.0, "barrier": 140.5}]}

* * *

{"reactant": "CC(O)[BH-]1C=[S+]1.CONCF", "reactions_kcal_mol": [{"product": "CC(O)[BH-]1C=[S+]1.CO.N=CF", "reaction_energy": -24.0, "barrier": 68.3, "type": "loss of methanol"}]}

* * *

{"reactant": "C=P.NC(=O)COC(F)(F)F", "reactions_kcal_mol": [{"product": "CPOC(=N)COC(F)(F)F", "reaction_energy": -21.3, "barrier": 23.1, "type": "addition"}, {"product": "CPO/C(N)=C\\OC(F)(F)F", "reaction_energy": -7.0, "barrier": 32.8, "type": "addition"}, {"product": "NC1(COC(F)(F)F)CPO1", "reaction_energy": -13.9, "barrier": 37.1, "type": "[2+2] cycloaddition"}, {"product": "N/C(=C\\OC(F)(F)F)OCP", "reaction_energy": 12.1, "barrier": 40.8, "type": "addition"}, {"product": "CPNC(=O)COC(F)(F)F", "reaction_energy": -30.8, "barrier": 43.2, "type": "addition"}, {"product": "C=POC(N)COC(F)(F)F", "reaction_energy": -11.4, "barrier": 44.0, "type": "addition"}, {"product": "N=C(COC(F)(F)F)OCP", "reaction_energy": -0.7, "barrier": 47.9, "type": "addition"}]}